Easiest reactions found, calculated (electronic energies, gas phase; reactants and products apart; closed-shell steps only; machine-learned potential)

Reactions of Nc1ccoc1C=O
* N=C1C=CO/C1=C/O, barrier 15.7 ± 0.6 kcal/mol; ΔE = 12.5 ± 0.6 kcal/mol
* N/C(C=C=O)=C/C=O, barrier 84.3 ± 0.6 kcal/mol; ΔE = 13.7 ± 0.6 kcal/mol
* O=C[C@@]12N[C@@H]1C=CO2, barrier 84.4 ± 2.1 kcal/mol; ΔE = 36.5 ± 0.6 kcal/mol
* NC1=C(C=O)C1C=O, barrier 89.5 ± 2.1 kcal/mol; ΔE = 47.4 ± 0.6 kcal/mol
* Nc1c[c-][oH+]c1C=O, barrier 92.4 ± 0.6 kcal/mol; ΔE = 80.1 ± 0.6 kcal/mol
Reactions of C=C(C)C(CCl)=C(C)C
* CC1=C(CCl)C(C)(C)C1, barrier 41.5 ± 0.7 kcal/mol; ΔE = 2.8 ± 0.7 kcal/mol
* C=C(C)C(=C)C(=C)C.Cl, barrier 43.7 ± 0.6 kcal/mol; ΔE = 15.8 ± 0.6 kcal/mol
Reactions of CNOC#CF
* C=N.O=C=CF, barrier 14.4 ± 0.5 kcal/mol; ΔE = -55.6 ± 0.5 kcal/mol
Reactions of FC1=C=C2CN2C(=S)N=N1
* FC1=[N+]=N/C([S-])=N/CC#C1, barrier 6.7 ± 0.8 kcal/mol; ΔE = -5.2 ± 0.7 kcal/mol
* C=C(C#N)/C(F)=N\N=C=S, barrier 22.7 ± 2.2 kcal/mol; ΔE = -93.4 ± 0.8 kcal/mol
* C=C1C2=C(F)N=NC(=S)N12, barrier 23.2 ± 0.7 kcal/mol; ΔE = -27.5 ± 0.7 kcal/mol
Reactions of C=C(C(=N)CC)C(C)(O)SC
* C=[S+]C(C)(O)/C(C)=C(\[NH-])CC, barrier 66.0 ± 2.1 kcal/mol; ΔE = 58.6 ± 2.2 kcal/mol
* CCC(=N)[C@@]1(C)O[C@]1(C)SC, barrier 70.7 ± 0.8 kcal/mol; ΔE = 9.5 ± 0.8 kcal/mol
* C=C(O)SC.C=C=C(N)CC, barrier 77.0 ± 0.8 kcal/mol; ΔE = 45.2 ± 0.8 kcal/mol
* C=CC(=N)CC.CSC(C)=O, barrier 83.4 ± 0.8 kcal/mol; ΔE = 4.9 ± 0.8 kcal/mol
* C.C=C(C(=N)CC)C(=O)SC, barrier 93.5 ± 0.8 kcal/mol; ΔE = 3.2 ± 0.8 kcal/mol
* C=CC(C)(O)SC.CCC#N, barrier 103.2 ± 0.8 kcal/mol; ΔE = 10.9 ± 0.8 kcal/mol
Reactions of CC#CC(C)(N=S)N(C)O
* CC#CC(C)(N=[SH+])N(C)[O-], barrier 13.6 ± 2.1 kcal/mol; ΔE = 3.2 ± 2.1 kcal/mol
* CC#CC(C)(N[S-])[N+](C)=O, barrier 28.2 ± 2.1 kcal/mol; ΔE = -3.2 ± 2.1 kcal/mol
* C=C=C1N(S)C1(C)N(C)O, barrier 40.0 ± 2.1 kcal/mol; ΔE = 8.5 ± 2.1 kcal/mol
Reactions of C1=COPC=C1.C[C@@]1(N)[C@@H]2N[C@@H]21
* C[C@@]1(N[C@@H]2CC=CPO2)[C@@H]2N[C@@H]21, barrier 46.9 ± 0.9 kcal/mol; ΔE = -16.2 ± 0.8 kcal/mol
* C[C@@]1(N)[C@@H]2N[C@@]21[C@@H]1C=CCPO1, barrier 48.6 ± 0.8 kcal/mol; ΔE = -24.4 ± 0.8 kcal/mol
* C[C@@]1(N[C@@H]2CC=COP2)[C@@H]2N[C@@H]21, barrier 52.1 ± 0.8 kcal/mol; ΔE = -10.6 ± 0.8 kcal/mol
* C[C@]1(N)[C@@H]2[C@H]1N2[C@@H]1CC=COP1, barrier 52.5 ± 0.8 kcal/mol; ΔE = -14.7 ± 0.8 kcal/mol
Reactions of C=CC(N)NC(C)C
* C/C=C/N.CC(C)=N, barrier 43.6 ± 0.6 kcal/mol; ΔE = 7.2 ± 0.6 kcal/mol
* C=CC=N.CC(C)N, barrier 56.7 ± 0.6 kcal/mol; ΔE = 12.8 ± 0.6 kcal/mol
* C=C/C=N/C(C)C.N, barrier 59.7 ± 0.6 kcal/mol; ΔE = 6.1 ± 0.6 kcal/mol
* C=[C-]C([NH3+])NC(C)C, barrier 70.6 ± 0.6 kcal/mol; ΔE = 66.7 ± 0.6 kcal/mol
Reactions of C[C@@H]1C[SiH2][C@@]1(C)N
* CC(=[NH2+])C(C)C[SiH2-], barrier 57.1 ± 2.1 kcal/mol; ΔE = 43.3 ± 0.6 kcal/mol
* C=C1[SiH2]CC1C.N, barrier 71.2 ± 0.5 kcal/mol; ΔE = 15.5 ± 0.5 kcal/mol
* C.CC1C[SiH2]C1=N, barrier 79.2 ± 2.1 kcal/mol; ΔE = 15.4 ± 0.5 kcal/mol
* CCC[SiH2]C(C)=N, barrier 88.4 ± 0.5 kcal/mol; ΔE = -6.1 ± 0.5 kcal/mol
* C=CC(C)(N)[SiH2]C, barrier 96.3 ± 0.5 kcal/mol; ΔE = -3.0 ± 0.5 kcal/mol
Reactions of C=C/C=C\C(=O)CC
* CCC1=CC=CCO1, barrier 24.3 ± 0.3 kcal/mol; ΔE = -0.2 ± 0.3 kcal/mol
* C=C=C/C=C(\O)CC, barrier 42.7 ± 0.3 kcal/mol; ΔE = 20.0 ± 0.3 kcal/mol
* C/C=C\[C@@H]1C(=O)[C@@H]1C, barrier 57.7 ± 0.3 kcal/mol; ΔE = 27.1 ± 0.3 kcal/mol
* CC[C@@]12CC=C[C@@H]1O2, barrier 61.8 ± 2.0 kcal/mol; ΔE = 10.2 ± 0.3 kcal/mol
* CCC/C=C\C=C=O, barrier 68.7 ± 0.4 kcal/mol; ΔE = 6.8 ± 0.3 kcal/mol
* C/C=C1\C=CCCO1, barrier 71.4 ± 0.3 kcal/mol; ΔE = 1.0 ± 0.3 kcal/mol
* C=C/C=C\C(O)=C\C, barrier 77.0 ± 0.4 kcal/mol; ΔE = 9.7 ± 0.3 kcal/mol
Reactions of C=C/C=C\C(=O)CC#N
* N#CCC1=CC=CCO1, barrier 23.2 ± 0.6 kcal/mol; ΔE = -1.9 ± 0.6 kcal/mol
* C=C=C/C=C(\O)CC#N, barrier 40.9 ± 0.6 kcal/mol; ΔE = 18.2 ± 0.6 kcal/mol
* N#CC1CC=CCC1=O, barrier 74.8 ± 0.6 kcal/mol; ΔE = -16.9 ± 0.6 kcal/mol
* O=C1CC2=NC1C=CC2, barrier 78.4 ± 2.1 kcal/mol; ΔE = 34.8 ± 0.6 kcal/mol
Reactions of C=C/C=C(\CF)C(=O)O
* C/C=C\C(=C/F)C(=O)O, barrier 38.7 ± 0.6 kcal/mol; ΔE = -0.1 ± 0.6 kcal/mol
* C/C=C\C(=C\F)C(=O)O, barrier 41.2 ± 0.6 kcal/mol; ΔE = 4.2 ± 0.6 kcal/mol
* C=C(/C=C\CF)C(=O)O, barrier 51.8 ± 0.6 kcal/mol; ΔE = 2.5 ± 0.6 kcal/mol
* C/C=C\C1(CF)OC1=O, barrier 81.2 ± 0.7 kcal/mol; ΔE = 28.9 ± 0.6 kcal/mol
* O=C(O)[C@@H]1C=CC[C@H]1F, barrier 81.4 ± 0.7 kcal/mol; ΔE = -16.5 ± 0.6 kcal/mol